Calculated relative energies of isomers, kJ/mol (gas phase, electronic energies; best shapes found)

| isomer | energy |
|---|---|
| NN1C(Br)OC(F)(F)C1(Br)Br | 0 |
| NN1C(Br)OC(Br)(Br)C1(F)F | 21 ± 3 |
| N/N=C(/OC(Br)Br)C(F)(F)Br | 75 ± 3 |
| NN1[C@H](Br)O[C@]1(Br)C(F)(F)Br | 90 ± 3 |

| isomer | energy |
|---|---|
| C[C@H]1C[C@@H](N)CC[C@H]1O | 0 |
| CC[C@H](N)C[C@H](C)C=O | 52 ± 3 |
| CCCC(N)CCC=O | 53 ± 3 |
| C[C@H]1[CH-][C@@H]([NH3+])CC[C@H]1O | 323 ± 3 |

| isomer | energy |
|---|---|
| CC(C)/C(F)=N/CBr | 0 |
| CC(C)/C(Br)=N/CF | 7 ± 2 |
| C=N[C@](C)(F)[C@@H](C)Br | 13 ± 2 |
| C=NC(F)(Br)C(C)C | 30 ± 2 |

| isomer | energy |
|---|---|
| CC/N=C(\C#N)OC | 0 |
| C=N/C=C(\N=C)OC | 133 ± 2 |
| C/N=C(/OC)C1=NC1 | 164 ± 2 |
| C=NC(=C=NC)OC | 183 ± 2 |
| COC1=[C-][NH+](C)C=N1 | 299 ± 2 |
| C=N[C-](/C=N/C)[O+]=C | 304 ± 9 |

| isomer | energy |
|---|---|
| CSC(=S)[C@H]1CC=CC[C@H]1Br | 0 |
| CS[C@H]1S[C@@H]2C=C[C@H]1[C@H](Br)C2 | 19 ± 3 |
| CS/C(S)=C1\CC=CCC1Br | 41 ± 3 |
| C=CCC/C(Br)=C\C(=S)SC | 92 ± 3 |

| isomer | energy |
|---|---|
| C[C@@H]1CNC(=O)[C@]1(O)F | 0 |
| NC[C@H]1CC(=O)[C@]1(O)F | 157 ± 3 |
| N/C=C\C/C(O)=C(/O)F | 187 ± 3 |

| isomer | energy |
|---|---|
| CP1[C@H]2CC(F)=N[C@H]21 | 0 |
| CP1C=CC(F)N=C1 | 10 ± 2 |
| CP1C=NC(F)=CC1 | 10 ± 2 |
| CP1=CC=C(F)NC=1 | 90 ± 3 |

| isomer | energy |
|---|---|
| S[C@H]1CCS[C@@H]2CC[C@H]12 | 0 |
| CS[C@@H]1CC[C@@H]1C(C)=S | 62 ± 3 |
| CC[C@@]1(S)S[C@@H]2CC[C@@H]21 | 65 ± 3 |
| C=C(S)[C@H]1CC[C@H]1SC | 80 ± 3 |

| isomer | energy |
|---|---|
| C=NN1S[C@H](C)O[Si@@H]1C | 0 |
| C[SiH2]/N=N/COCC=S | 262 ± 3 |
| C=NN([SiH2]C)SC1CO1 | 264 ± 3 |

| isomer | energy |
|---|---|
| CC(=O)OC1CC=CC(=O)C1 | 0 |
| CC(=O)OC1C=CC=C(O)C1 | 44 ± 2 |
| C[C@H]1O[C@@H]2C=C[C@H](O1)C(=O)C2 | 125 ± 2 |
| C=C(C/C=C\C=O)OC(C)=O | 127 ± 2 |
| CC(=O)O[C@]12CC[C@H]1C(=O)C2 | 128 ± 2 |